Calculated barriers (gas phase, no zero-point energy; ±3 kJ/mol)

Start: C/N=C(/CCC(C)=O)OC
- COC1=CCC(C)(O)N1C: Ea = 188 kJ/mol


Start: CO/C(CC(=O)O)=N/CN
- C=C(NCN)OC.O=C=O: Ea = 177 kJ/mol
- C=N.COC(=N)CC(=O)O: Ea = 279 kJ/mol